Loss of hydrogen bromide, calculated (gas phase, no zero-point energy; products apart; ±0.7 kcal/mol)

(barrier, reaction energy; kcal/mol)
CCNC(Br)(C=O)CCO → Br.CCN/C(C=O)=C/CO: 28.6, 18.6
C[C@H](Cl)OC[C@@](C)(Br)CO → Br.C=C(CO)COC(C)Cl: 50.7, 26.6
Cl/N=C(\Cl)C1(Br)CCC1 → Br.Cl/N=C(\Cl)C1=CCC1: 54.8, 22.2
CCCC1(Br)CCCOC1 → Br.CCCC1=CCCOC1: 48.7, 21.7
N#C[C@]1(N)C[C@H]1Br → Br.C=CC(=N)C#N: 29.7, 4.7
SSC/N=C\Br → Br.[C-]#[N+]CSS: 37.6, 21.3